Computed activation energies (gas phase, electronic energies; closed-shell steps only)

Reactions of C/C(C=N)=C(\F)SCBr
* C/C(=C/NCBr)C(F)=S, barrier 253 ± 3 kJ/mol

---

Reactions of CSSC(O)(N=O)/N=[NH+]/[O-]
* CSSN(O)/C(O)=N\N=O, barrier 88 ± 3 kJ/mol
* CSSC(O)(/N=N/[O-])[NH+]=O, barrier 153 ± 9 kJ/mol

---

Reactions of BCOC(C)=O
* BCOC(=C)O, barrier 310 ± 2 kJ/mol
* BCO.C=C=O, barrier 322 ± 2 kJ/mol

---

Reactions of BCc1ccc(Cl)cc1
* CBc1ccc(Cl)cc1, barrier 221 ± 3 kJ/mol
* Cl[C@H]1C=C[C@]2(BC2)C=C1, barrier 317 ± 3 kJ/mol
* BCC1=C=CC(Cl)=CC1, barrier 455 ± 3 kJ/mol

---

Reactions of CBCC1CCC1
* C=CCCCBC, barrier 101 ± 2 kJ/mol
* CBC1CCCC1, barrier 245 ± 9 kJ/mol
* B=CC1CCC1.C, barrier 252 ± 2 kJ/mol
* C=C.C=CCBC, barrier 279 ± 9 kJ/mol
* CB/C=C/CCC, barrier 315 ± 2 kJ/mol

---

Reactions of C=NOC(=O)C(=O)CS
* C=NOC1(O)SCC1=O, barrier 150 ± 3 kJ/mol
* C#N.O=C(O)C(=O)CS, barrier 151 ± 3 kJ/mol
* O=C1ONCO/C1=C/S, barrier 217 ± 3 kJ/mol
* O=C=C(CS)OCN=O, barrier 274 ± 3 kJ/mol
* C=NOC(=O)/C(O)=C/S, barrier 303 ± 3 kJ/mol
* C=NOC(=O)C=O.C=S, barrier 488 ± 3 kJ/mol

---

Reactions of CC(=O)CC(CC(N)=O)N=O
* CC(=O)CC1=NOC(N)(O)C1, barrier 145 ± 3 kJ/mol
* CC(=O)CC(CC(=N)O)N=O, barrier 196 ± 3 kJ/mol
* C=C(C)O.NC(=O)/C=C\N=O, barrier 253 ± 3 kJ/mol
* CC(=O)CC(/C=C(/N)O)N=O, barrier 278 ± 3 kJ/mol
* C=C(O)CC(CC(N)=O)N=O, barrier 296 ± 3 kJ/mol
* CC(=O)CC(C)N=O.N=C=O, barrier 375 ± 3 kJ/mol

---

Reactions of CB[N+](=O)[O-]
* C=[BH-][N+](=O)O, barrier 171 ± 1 kJ/mol